Computed activation energies (gas phase, no zero-point energy; relative to separate molecules; machine-learned potential)

From C#CC#COC=O
- C#CC(=C=O)C=O: barrier 38.0 ± 0.3 kcal/mol  ([1,3] shift of a group)
- C#CC#CO.[C-]#[O+]: barrier 49.7 ± 0.3 kcal/mol  (loss of carbon monoxide)

From SC1COCCO1
- OCCOCC=S: barrier 41.9 ± 0.5 kcal/mol
- C1=COCCO1.S: barrier 72.8 ± 2.1 kcal/mol  (loss of hydrogen sulfide)
- SCC1OCCO1: barrier 73.0 ± 0.5 kcal/mol
- S=C1COCCO1.[H][H]: barrier 78.7 ± 0.5 kcal/mol  (loss of hydrogen)
- OCCO/C=C/S: barrier 81.0 ± 0.5 kcal/mol
- C=COCC(O)S: barrier 85.2 ± 0.5 kcal/mol
- C=COC(S)CO: barrier 86.2 ± 0.5 kcal/mol

From C=C1SC(F)=C1F
- C=C=C(F)C(F)=S: barrier 29.0 ± 0.5 kcal/mol  (ring opening)

From NC1C=C=NSC1
- N#C[C@H]1SC[C@H]1N: barrier 13.2 ± 2.1 kcal/mol  ([1,3] shift of a group)
- C#CNSCC=N: barrier 30.2 ± 0.5 kcal/mol

From CCC=C(NC)NC
- CC/C=C(/[N-]C)[NH2+]C: barrier 48.1 ± 0.6 kcal/mol  ([1,3] hydrogen shift)
- C.C=C/C(=N/C)NC: barrier 65.5 ± 0.6 kcal/mol  (loss of methane)

From CC/C(Cl)=C/Cl.N=C=C(S)C=O
- CCC(Cl)(CCl)C(=N)C(=S)C=O: barrier 28.9 ± 0.8 kcal/mol  (addition)
- CC(C(=N)/C(S)=C\O)/C(Cl)=C/Cl: barrier 42.3 ± 0.8 kcal/mol  (addition)
- C/C=C(\Cl)[C@H](Cl)[C@@](S)(C=N)C=O: barrier 43.6 ± 0.9 kcal/mol  (addition)
- CCC(Cl)(CCl)C(=N)C(S)=C=O: barrier 48.4 ± 0.9 kcal/mol  (addition)

From C1C[C@@H]2NN[C@H]12.FC1=C[C]OC1
- FC1=C[C@H](N2N[C@H]3CC[C@H]32)OC1: barrier 15.7 ± 0.8 kcal/mol  (addition)
- FC1=C[C@@]2(C[C@H]3NN[C@H]3C2)OC1: barrier 56.6 ± 0.8 kcal/mol

From CB1NCC1C
- C=CCNBC: barrier 52.6 ± 0.4 kcal/mol
- C[BH-]1[NH+]=CC1C: barrier 61.4 ± 0.4 kcal/mol  (hydrogen shift)
- C=CC.CB=N: barrier 74.2 ± 2.0 kcal/mol  (retro-[2+2] cycloaddition)
- C=BNCCC: barrier 75.0 ± 0.4 kcal/mol
- C[B-]1=C(C)C[NH2+]1: barrier 78.1 ± 0.4 kcal/mol
- CB=NCCC: barrier 85.8 ± 0.5 kcal/mol

From CNC(O)CC(C)(N)N
- CC(N)(N)CC=O.CN: barrier 36.0 ± 0.6 kcal/mol  (loss of methylamine)
- CNC(O)CC(C)=N.N: barrier 48.7 ± 0.6 kcal/mol  (loss of ammonia)
- C/N=C/CC(C)(N)N.O: barrier 59.5 ± 0.6 kcal/mol  (loss of water)

From CC1(C)C[NH2+]1
- CCC(C)=[NH2+]: barrier 54.7 ± 0.4 kcal/mol
- C[NH+]=C(C)C: barrier 66.2 ± 0.3 kcal/mol
- C.CC1=[NH+]C1: barrier 82.3 ± 0.3 kcal/mol  (loss of methane)

From C[C@H](S)C[C@@H](F)C(O)=S
- C[C@H](S)C[C@@H](F)C(=O)S: barrier 30.1 ± 0.6 kcal/mol  ([1,3] hydrogen shift)
- C[C@H]1C[C@@H](F)[C@](O)(S)S1: barrier 31.0 ± 0.7 kcal/mol
- C[C@H]1C[C@@H](F)C(=S)S1.O: barrier 60.6 ± 0.6 kcal/mol  (loss of water)
- CC(S)C/C(F)=C(/O)S: barrier 62.9 ± 0.6 kcal/mol  ([1,3] hydrogen shift)
- CC(S)/C=C/C(O)=S.F: barrier 63.4 ± 0.6 kcal/mol  (loss of hydrogen fluoride)
- C/C=C/C(F)C(O)=S.S: barrier 75.4 ± 0.6 kcal/mol  (loss of hydrogen sulfide)

From CC(O)(O)C=N.COC#CF
- CO/C(=C\F)OC(C)(O)C=N: barrier 33.3 ± 0.8 kcal/mol  (addition)
- CO[C][C@H](F)O[C@](C)(O)C=N: barrier 44.3 ± 0.8 kcal/mol  (addition)
- CO[C][C@H](F)O[C@@](C)(O)C=N: barrier 47.4 ± 0.8 kcal/mol  (addition)